Calculated reactions, lowest barriers found (gas phase, electronic energies; reactants and products apart; closed-shell steps only; machine-learned potential)

reaction, barrier, reaction energy (kcal/mol)
CC(=O)OCC(F)OC(C)=O -> CC(=O)O.CC(=O)O/C=C\F | 59.6 ± 0.8 | 22.9 ± 0.8
CC(=O)OCC(F)OC(C)=O -> C=C=O.CC(=O)OC(F)CO | 76.3 ± 0.8 | 38.9 ± 0.8
CC(=O)OCC(F)OC(C)=O -> C=C(O)OC(F)COC(C)=O | 76.8 ± 0.8 | 26.4 ± 0.8
CCC#CC(=O)OC#CC=N -> CC=C=C=C(O)OC#CC=N | 66.3 ± 0.8 | 28.9 ± 0.8
CCC#CC(=O)OC#CC=N -> C#COC(=O)C#CCC.C#N | 90.8 ± 0.8 | 11.1 ± 0.8
CCC#CC(=O)OC#CC=N -> CCC#CC(=O)O/C=C1C=N\1 | 95.3 ± 2.1 | 10.2 ± 0.8
C=COCCF.OC1=C(Cl)N(O)O1 -> C[C@H](OCCF)[C@]1(Cl)C(=O)ON1O | 14.6 ± 0.9 | -57.1 ± 0.9
CC(=O)NCCOC=O -> C/C(O)=N\CCOC=O | 46.9 ± 0.6 | 13.9 ± 0.6
CC(=O)NCCOC=O -> CC1=NCCOC(O)O1 | 52.8 ± 0.6 | 24.5 ± 0.6
CC(=O)NCCOC=O -> CC(=O)N1CCOC1O | 54.4 ± 0.7 | 7.5 ± 0.6
CC(=O)NCCOC=O -> CC(=O)NC(C)OC=O | 70.8 ± 0.6 | -4.1 ± 0.6
CC(=O)NCCOC=O -> C.O=C=NCCOC=O | 86.5 ± 0.6 | 16.7 ± 0.6
CC(=O)NCCOC=O -> C=NC(C)=O.COC=O | 106.4 ± 0.6 | 34.9 ± 0.6